Computed reactions, easiest found (gas phase, electronic energies; relative to separate molecules; closed-shell steps only; machine-learned potential, ±3 kJ/mol)

From CC(C)OCBr.COSC#N

| product | reaction energy (kJ/mol) | barrier (kJ/mol) | kind |
|---|---|---|---|
| COS[C]NCC(C)OCBr | 37 | 336 | addition |
| COSC(=N)C(Br)OC(C)C | -69 | 375 | addition |